Calculated reactions (gas phase, no zero-point energy; relative to separate molecules; machine-learned potential, ±0.7 kcal/mol)

reaction, barrier (kcal/mol)
OCOCC=S.SC1=CC1>>OCOC[C@H](S)[C@@H]1CC1=S,13
OCOCC=S.SC1=CC1>>OCO/C=C/SC1(S)CC1,14
OCOCC=S.SC1=CC1>>OCOCCSC1C=C1S,14
OCOCC=S.SC1=CC1>>OCOCC(S)C1(S)C=C1,20